[R]COC(C)=O with 1,3-butadiene ([4+2] cycloaddition): calculated barriers against R (gas phase, no zero-point energy; relative to separate molecules; lowest routes found)

R = trifluoromethyl: C=CC=C.CC(=O)OCC(F)(F)F → CC1(OCC(F)(F)F)CC=CCO1

| R | barrier (kJ/mol) | reaction energy (kJ/mol) |
|---|---|---|
| mercapto | 168 ± 3 | -29 ± 3 |
| trifluoromethyl | 163 ± 4 | -36 ± 4 |
| oxiranyl | 173 ± 2 | -30 ± 2 |
| H | 174 ± 2 | -28 ± 2 |
| bromo | 157 ± 3 | -44 ± 3 |